Calculated reactions, lowest barriers found (gas phase, no zero-point energy; reactants and products apart; closed-shell steps only)

**C=C(C)/C=N\Cl.O=c1onns1**
- C=C(/C=N\Cl)CC1(O)ON=NS1: energy change -2 ± 1 kcal/mol   barrier 44 ± 1 kcal/mol  (addition)

**C=NC(F)CC.CCC1=CN1N**
- CC/C(F)=N/C[C@@H]1[C@@H](CC)N1N: energy change -62 ± 1 kcal/mol   barrier 19 ± 1 kcal/mol  (addition)

**CO[C@@H]1O[C@H]2SC[C@@]12[SiH3]**
- CO/C=C(\[SiH3])CSC=O: energy change -18 ± 1 kcal/mol   barrier 39 ± 1 kcal/mol
- COC=O.[SiH3]C1=CSC1: energy change -7 ± 1 kcal/mol   barrier 44 ± 1 kcal/mol  (retro-[2+2] cycloaddition)

**CN(N)/C(F)=C(/N)CO**
- C=O.CN(N)/C(F)=C/N: energy change 22 ± 1 kcal/mol   barrier 105 ± 1 kcal/mol  (loss of formaldehyde)

**COC(C)(C)C(C)(C)O**
- C=C(C)C(C)(C)O.CO: energy change 20 ± 1 kcal/mol   barrier 69 ± 1 kcal/mol  (loss of methanol)
- C=O.CC(C)C(C)(C)O: energy change 13 ± 1 kcal/mol   barrier 89 ± 2 kcal/mol  (loss of formaldehyde)
- C.COC(C)(C)C(C)=O: energy change 9 ± 1 kcal/mol   barrier 90 ± 1 kcal/mol  (loss of methane)
- CC(C)=O.COC(C)C: energy change 11 ± 1 kcal/mol   barrier 90 ± 1 kcal/mol  (loss of acetone)
- C.C=C(OC)C(C)(C)O: energy change 18 ± 1 kcal/mol   barrier 92 ± 2 kcal/mol  (loss of methane)
- C.C=[O+][C-](C)C(C)(C)O: energy change 66 ± 1 kcal/mol   barrier 96 ± 1 kcal/mol  (loss of methane)

**COC1CC(=O)N1C(O)=S**
- C=COC.O=C=NC(O)=S: energy change 22 ± 1 kcal/mol   barrier 42 ± 1 kcal/mol  (retro-[2+2] cycloaddition)
- COC(C=C=O)/N=C(/O)S: energy change 25 ± 1 kcal/mol   barrier 52 ± 1 kcal/mol
- CO/C=C\C(O)=N\C(O)=S: energy change 6 ± 1 kcal/mol   barrier 76 ± 1 kcal/mol
- CO/C(CC=O)=N\C(O)=S: energy change 10 ± 1 kcal/mol   barrier 83 ± 1 kcal/mol

**CO[Si]1(N)CC(=O)ON1**
- CO[Si]1(N)CC(=O)NO1: energy change -14 ± 1 kcal/mol   barrier 52 ± 1 kcal/mol
- CO[Si](N)(C=C=O)NO: energy change 15 ± 1 kcal/mol   barrier 66 ± 1 kcal/mol
- CO[Si]1(N)C=C(O)ON1: energy change 12 ± 1 kcal/mol   barrier 69 ± 1 kcal/mol  ([1,3] hydrogen shift)
- CO[Si](=N)NOC(C)=O: energy change 39 ± 1 kcal/mol   barrier 76 ± 1 kcal/mol

**C=C(C)/C(S)=N\C(C)(C)CCl**
- C=C(C)C(=S)NC(C)(C)CCl: energy change -17 ± 1 kcal/mol   barrier 25 ± 1 kcal/mol  ([1,3] hydrogen shift)

**CC(N)(Br)C(=O)F**
- Br.CC(=N)C(=O)F: energy change 17 ± 1 kcal/mol   barrier 27 ± 1 kcal/mol  (loss of hydrogen bromide)
- CC(=N)Br.F.[C-]#[O+]: energy change 23 ± 1 kcal/mol   barrier 61 ± 1 kcal/mol

**C=CC(=C=N)C(C)OCS**
- CC(OCS)C1=CCC1=N: energy change -1 ± 1 kcal/mol   barrier 40 ± 1 kcal/mol  (ring closure (ring of 4))
- C/C=C(\C#N)C(C)OCS: energy change -27 ± 1 kcal/mol   barrier 40 ± 1 kcal/mol  ([1,5] hydrogen shift)
- C=CC(=C=N)C(C)O.C=S: energy change 19 ± 1 kcal/mol   barrier 43 ± 1 kcal/mol
- C=C/C(C#N)=C/C.OCS: energy change -12 ± 1 kcal/mol   barrier 43 ± 1 kcal/mol
- C=C/C(C=N)=C\C.O=CS: energy change -5 ± 1 kcal/mol   barrier 45 ± 1 kcal/mol
- C=C/C(C=N)=C/C.O=CS: energy change -5 ± 1 kcal/mol   barrier 47 ± 1 kcal/mol
- C=C[C@@H]1SCO[C@@H]1C.[C-]#[NH+]: energy change 4 ± 1 kcal/mol   barrier 63 ± 1 kcal/mol
- C=C[C@@]1([C@H](C)OCS)C=N1: energy change 19 ± 1 kcal/mol   barrier 64 ± 1 kcal/mol

**C[C@@H](N)[C@@]1(Cl)NO1**
- CC(N)/C(Cl)=[NH+]\[O-]: energy change -2 ± 1 kcal/mol   barrier 42 ± 1 kcal/mol  (ring opening)

**C=C1OCNO1.FC=C1NN1**
- C[C@@]1([C@@H](F)C2=NN2)OCNO1: energy change -30 ± 1 kcal/mol   barrier 26 ± 1 kcal/mol  (addition)
- C[C@@]1([C@H](F)C2=NN2)OCNO1: energy change -30 ± 1 kcal/mol   barrier 28 ± 1 kcal/mol  (addition)
- FC1CC2(OCNO2)[NH+]2N[C-]12: energy change -1 ± 1 kcal/mol   barrier 32 ± 1 kcal/mol  ([3+2] cycloaddition)